Calculated reactions, lowest barriers found (gas phase, no zero-point energy; products apart, ions in contact; closed-shell steps only; from a machine-learned potential)

Reactant: C=C1CC(C)=C(C)C1
Product: CC1=C(C)[C@@H]2C[C@@H]2C1
Barrier: 70.2 ± 2.0 kcal/mol
Reaction energy: 6.7 ± 0.3 kcal/mol

Reactant: C=C1CC(C)=C(C)C1
Product: C=C1C[C@@]2(C)C[C@@]12C
Barrier: 74.8 ± 0.3 kcal/mol
Reaction energy: 29.6 ± 0.3 kcal/mol

Reactant: C=C1CC(C)=C(C)C1
Product: C=C1C[C@@H]2C[C@]2(C)C1
Barrier: 77.8 ± 2.0 kcal/mol
Reaction energy: 9.0 ± 0.3 kcal/mol

Reactant: C=C1CC(C)=C(C)C1
Product: CC1=CC(C)=C(C)C1
Barrier: 105.1 ± 2.0 kcal/mol
Reaction energy: -5.3 ± 0.3 kcal/mol

---

Reactant: C=C=C(NS)OC
Product: C=C/C(=[NH+]\[S-])OC
Barrier: 15.4 ± 0.5 kcal/mol
Reaction energy: -20.2 ± 0.5 kcal/mol

Reactant: C=C=C(NS)OC
Product: C=C/C(=N/S)OC
Barrier: 43.5 ± 0.5 kcal/mol
Reaction energy: -24.9 ± 0.5 kcal/mol

Reactant: C=C=C(NS)OC
Product: C=O.CC#CNS
Barrier: 53.8 ± 0.5 kcal/mol
Reaction energy: 16.1 ± 0.5 kcal/mol

---

Reactant: F[B-](F)(F)[OH+]COC(F)(F)F
Product: F.FB(F)OCOC(F)(F)F
Barrier: 28.7 ± 0.8 kcal/mol
Reaction energy: 12.5 ± 0.8 kcal/mol

Reactant: F[B-](F)(F)[OH+]COC(F)(F)F
Product: C=[O+][B-](F)(F)F.OC(F)(F)F
Barrier: 45.3 ± 0.8 kcal/mol
Reaction energy: 12.8 ± 0.8 kcal/mol

Reactant: F[B-](F)(F)[OH+]COC(F)(F)F
Product: C=O.FB(F)F.OC(F)(F)F
Barrier: 56.8 ± 0.8 kcal/mol
Reaction energy: 21.3 ± 0.8 kcal/mol

Reactant: F[B-](F)(F)[OH+]COC(F)(F)F
Product: FC[OH+][B-](F)(F)F.O=C(F)F
Barrier: 63.5 ± 0.8 kcal/mol
Reaction energy: 9.6 ± 0.8 kcal/mol

---

Reactant: CC(=C/S)/N=C(\Br)CN
Product: C/C(C=S)=N/C(Br)CN
Barrier: 34.6 ± 0.6 kcal/mol
Reaction energy: 7.9 ± 0.6 kcal/mol

Reactant: CC(=C/S)/N=C(\Br)CN
Product: CC1=NC(Br)(CN)SC1
Barrier: 48.0 ± 0.6 kcal/mol
Reaction energy: -17.8 ± 0.6 kcal/mol

Reactant: CC(=C/S)/N=C(\Br)CN
Product: CC1=N[C@@](Br)(CN)[C@H]1S
Barrier: 54.8 ± 0.6 kcal/mol
Reaction energy: 5.5 ± 0.6 kcal/mol

---

Reactant: CC1(C(N)Br)CC1
Product: CC1(C=[NH2+])CC1.[Br-]
Barrier: 19.0 ± 0.5 kcal/mol
Reaction energy: 9.6 ± 0.5 kcal/mol

Reactant: CC1(C(N)Br)CC1
Product: CC1=C[NH2+]CC1.[Br-]
Barrier: 66.5 ± 0.5 kcal/mol
Reaction energy: -7.1 ± 0.5 kcal/mol

---

Reactant: CC[C@@]1(N)C(=O)[C@H]1C
Product: C/C=C(\[O-])C(=[NH2+])CC
Barrier: 9.1 ± 0.6 kcal/mol
Reaction energy: -11.1 ± 0.6 kcal/mol

Reactant: CC[C@@]1(N)C(=O)[C@H]1C
Product: C/C=C(/[O-])C(=[NH2+])CC
Barrier: 12.8 ± 0.6 kcal/mol
Reaction energy: -4.4 ± 0.6 kcal/mol

Reactant: CC[C@@]1(N)C(=O)[C@H]1C
Product: C/C=C(/N)CC.[C-]#[O+]
Barrier: 32.8 ± 0.6 kcal/mol
Reaction energy: -22.6 ± 0.6 kcal/mol

Reactant: CC[C@@]1(N)C(=O)[C@H]1C
Product: C/C=C(\N)C(=O)CC
Barrier: 54.5 ± 0.6 kcal/mol
Reaction energy: -34.5 ± 0.6 kcal/mol